[R]C=NN ([1,2] hydrogen shift): computed barriers against R (gas phase, electronic energies; closed-shell steps only; lowest routes found; machine-learned potential)

R = chloro: N/N=C\Cl → NN[C]Cl

| R | barrier (eV) | reaction energy (eV) |
|---|---|---|
| amino | 2.98 ± 0.01 | 1.15 ± 0.01 |
| fluoro | 3.06 ± 0.01 | 1.37 ± 0.01 |
| mercapto | 3.06 ± 0.01 | 1.29 ± 0.01 |
| bromo | 3.12 ± 0.01 | 1.53 ± 0.01 |
| chloro | 3.15 ± 0.01 | 1.51 ± 0.01 |
| cyclopropyl | 3.35 ± 0.02 | 1.60 ± 0.02 |
| oxiranyl | 3.38 ± 0.02 | 1.40 ± 0.02 |
| 4-methoxyphenyl | 3.42 ± 0.03 | 1.72 ± 0.03 |
| 4-fluorophenyl | 3.43 ± 0.03 | 1.70 ± 0.03 |
| 4-methylphenyl | 3.43 ± 0.03 | 1.70 ± 0.03 |
| cyanomethyl | 3.44 ± 0.02 | 1.70 ± 0.02 |
| methyl | 3.46 ± 0.01 | 1.79 ± 0.01 |
| ethyl | 3.46 ± 0.02 | 1.77 ± 0.02 |
| difluoromethyl | 3.52 ± 0.02 | 1.49 ± 0.02 |
| benzyl | 3.53 ± 0.03 | 1.77 ± 0.03 |
| carboxy | 3.60 ± 0.02 | 1.74 ± 0.02 |
| formyl | 3.63 ± 0.02 | 1.73 ± 0.02 |
| dihydroxyboryl | 3.69 ± 0.02 | 1.65 ± 0.02 |